Addition, calculated reaction energy and barrier (gas phase, electronic energies; relative to separate molecules; closed-shell steps only)

(reaction energy, barrier; kcal/mol)
C=CC[SiH2]Cl.Oc1ccccc1 → C[C@@H](C[SiH2]Cl)[C@@H]1C=CC=CC1=O: -5.3 ± 0.8, 38.9 ± 0.8
C=CO.O=C(O)C[SiH2]Cl → O=C(O)C[SiH](Cl)CCO: -31.2 ± 0.6, 37.0 ± 0.6
FC(F)[SiH2]Cl.c1ccncc1 → FC(F)[Si@@H](Cl)[C@@H]1C=CCN=C1: -0.4 ± 0.8, 38.2 ± 0.8
C=C(C)[SiH2]Cl.F → CC(CF)[SiH2]Cl: -10.7 ± 0.4, 49.5 ± 0.4
C=COC.COc1ccc([SiH2]Cl)cc1 → C=COC[C@]1(OC)C=C[C@@H]([SiH2]Cl)C=C1: 12.6 ± 1.0, 74.7 ± 1.0
Cl[SiH2]Oc1ccccc1.S → S[C@@H]1C=CC=C[C@H]1O[SiH2]Cl: 15.7 ± 0.7, 67.7 ± 2.1
C#N.N#C[SiH2]Cl → N=CN=C=[SiH]Cl: 39.5 ± 0.4, 51.2 ± 0.4
CO[SiH2]Cl.O=CO → CO[SiH](Cl)OCO: -33.6 ± 0.5, 30.0 ± 0.5
C=C=C1CC1Cl.O=C=C=CCS → C=C[C@@]1(C(=O)C#CCS)C[C@@H]1Cl: -49.1 ± 0.8, 25.5 ± 0.8
B.Cc1ccc([SiH2]Cl)cc1 → BC1C=C([SiH2]Cl)CC=C1C: -1.4 ± 0.7, 33.3 ± 0.7